Calculated reaction path (gas phase, electronic energies; ±0.6 kcal/mol)

O=C[C@@H](CF)[C@@H]1CO1 → O=C/C(=C/CO)CF

Reactant (Å):
C -0.692 0.718 -1.241
C -0.386 0.373 0.209
C -0.205 1.684 0.951
O 0.863 2.227 1.082
F -1.067 -0.425 -1.922
C 0.828 -0.501 0.323
C 0.708 -1.952 0.234
O 0.894 -1.306 1.499
H -1.514 1.431 -1.315
H 0.189 1.132 -1.733
H -1.250 -0.147 0.627
H -1.126 2.152 1.339
H 1.767 -0.033 0.052
H -0.271 -2.388 0.082
H 1.551 -2.536 -0.108

Transition state (Å), 52.2 kcal/mol above it:
C -1.101 0.393 -1.054
C -0.178 0.553 0.101
C -0.192 1.797 0.849
O 0.704 2.176 1.583
F -1.890 -0.771 -0.941
C 1.076 -0.194 0.154
C 0.974 -1.620 -0.130
O 0.657 -1.321 1.264
H -1.791 1.234 -1.102
H -0.587 0.299 -2.011
H -0.295 -0.581 1.073
H -1.115 2.397 0.738
H 2.014 0.248 0.455
H 0.132 -1.981 -0.703
H 1.880 -2.202 -0.197

Product (Å), at -12.1 kcal/mol:
C -1.203 0.341 -0.825
C 0.018 0.803 -0.095
C 0.098 2.235 0.295
O 1.055 2.745 0.826
F -1.937 -0.537 -0.017
C 0.984 -0.044 0.293
C 0.948 -1.523 0.048
O 0.336 -2.195 1.138
H -1.859 1.175 -1.068
H -0.962 -0.201 -1.737
H -0.576 -1.894 1.175
H -0.802 2.835 0.067
H 1.797 0.358 0.886
H 0.432 -1.752 -0.888
H 1.959 -1.918 -0.019

Changing bonds at start, saddle and product (Å; atoms numbered as listed): C2–H11 1.09, 1.50, 3.04; C6–O8 1.43, 1.64, 2.40; O8–H11 2.59, 1.22, 0.96